Computed reactions and their energies (gas phase, no zero-point energy; reactants and products apart; closed-shell steps only; machine-learned potential, ±3 kJ/mol)

C#CNC=O.O=C=NSC=O

| product | reaction energy (kJ/mol) | kind |
|---|---|---|
| O=C=NSC(O)C=C=NC=O | -59 | addition |
| O=CN=C=C/C(O)=N\SC=O | -75 | addition |
| N=C=CC(OC=O)SN=C=O | -97 |  |
| O=CN=C=CC(=O)NSC=O | -105 | addition |
| C=C=NC=O.O=C=NSC=O | -25 | hydrogen shift, carried by another molecule |
| C#C/N=C\OC(O)SN=C=O | +36 | addition |

CC#CSCN.N#COC1OS1

| product | reaction energy (kJ/mol) | kind |
|---|---|---|
| C=C=C(SCN)C(=N)OC1OS1 | -116 | addition |

CC[C@]12C[Si@H]1C[C@H]2C=O

| product | reaction energy (kJ/mol) | kind |
|---|---|---|
| CCC1=C[SiH]1C/C=C\O | +27 |  |

N#CC12N=C1CCC2=O

| product | reaction energy (kJ/mol) | kind |
|---|---|---|
| [C-]#[N+]C1(C#N)CCC1=O | -37 |  |
| N=C=C1N=C=CCC1=O | +88 |  |
| N#CC12N=C1CC=C2O | +48 | [1,3] hydrogen shift |